Addition, calculated (electronic energies, gas phase; relative to separate molecules; closed-shell steps only; from a machine-learned potential)

barrier, reaction energy in kcal/mol
C=NC(O)O.CNSCS | CNSCSCNC(O)O | 22.0 ± 0.7 | -22.4 ± 0.7
C=C(P)C=O.O=C/C=C/CF | O=CCC(CF)CC(=P)C=O | 25.5 ± 0.8 | -26.0 ± 0.8
C[C@@H]1C[C@]1(N)F.NC(=S)C=O | C[C@@H]1C[C@@]1(F)N[C@@H](O)C(N)=S | 27.0 ± 0.8 | -13.1 ± 0.8
C1=NCCCO1.C=NCC#CS | C=NC=C=C(S)C1NCCCO1 | 30.1 ± 0.8 | -12.2 ± 0.8
C=CCN.[CH2-][S+](C)C | [CH2-][S+](C)CC(C)CN | 32.5 ± 0.6 | -25.5 ± 0.6
C1=NCCCO1.C=NCC#CS | SC#C/C=N/CN1CCCOC1 | 33.3 ± 0.8 | -11.0 ± 0.8
C#CCC(O)O.C=C(Br)C#CS | CC(Br)(C#CS)C=C=CC(O)O | 35.2 ± 0.8 | -26.9 ± 0.8
C=C(C)/N=C/C.S[C@@]1(Cl)[C@@H]2C[C@@H]21 | CC(C)=N[C@@H](C)[C@@]12C[C@@H]1[C@]2(S)Cl | 40.8 ± 0.8 | -27.6 ± 0.8
NC1C/C1=C/Cl.OC/C(Br)=N/P | NC1=C([C@@H](Cl)N(P)[C@@H](Br)CO)C1 | 45.2 ± 0.8 | -7.9 ± 0.8
C1=NC[C@@H]2O[C@H]12.[C-]#[N+]CC(C)=N | CC(=N)/C=N/[C]N1C[C@@H]2O[C@@H]2C1 | 46.9 ± 0.9 | -6.2 ± 0.8
C=C=C(Cl)C#N.COCNCS | C=C=C(Cl)C(=N)SCNCOC | 50.0 ± 0.8 | -17.7 ± 0.8
C=C(Br)/C=N/N.C[C@@H]1C[Si@H]1F | C[C@@H]1[C@H](C/C(Br)=C\NN)[Si@H]1F | 51.4 ± 0.8 | -11.1 ± 0.8
C[C@@H]1C[C@@]1(C)P.ClCN1C=C1 | CC1CC1(P)CC1[CH-][NH+]1CCl | 57.8 ± 0.8 | -12.6 ± 0.8
C=C1CC1.N=C1CCNS1 | N=C1CCN(CC2CC2)S1 | 75.0 ± 0.8 | -27.5 ± 0.7
FC1CN1CCl.OC1=COCC1 | O[C@@H]1CCO[C@H]1[C@@H](Cl)N1C[C@H]1F | 90.7 ± 2.2 | -25.7 ± 0.8